Computed reactions, easiest found (electronic energies, gas phase; reactants and products apart; ±2 kJ/mol)

CC(=O)OCC=O.[SiH4]
  C[C@@H]1OC[C@@H](O[SiH3])O1   ΔE = -137 kJ/mol, Ea = 138 kJ/mol
  CC1(O[SiH3])OCCO1   ΔE = -158 kJ/mol, Ea = 165 kJ/mol
  CC=O.O=CCO[SiH3]   ΔE = -48 kJ/mol, Ea = 196 kJ/mol

CC(=O)OC(C)=O.[N-]=[N+]=N
  CC(=O)N=[N+]=[N-].CC(=O)O   ΔE = -39 kJ/mol, Ea = 82 kJ/mol
  CC(=O)OC1(C)NN=NO1   ΔE = 27 kJ/mol, Ea = 106 kJ/mol
  CC(=O)OC(C)(O)N=[N+]=[N-]   ΔE = -39 kJ/mol, Ea = 110 kJ/mol
  CC(=O)OC1(C)N=NNO1   ΔE = 90 kJ/mol, Ea = 157 kJ/mol

C=[N+](C)[O-].CC=O
  CC1OCN(C)O1   ΔE = -80 kJ/mol, Ea = 36 kJ/mol
  C=[N+]([O-])CC(C)O   ΔE = -62 kJ/mol, Ea = 95 kJ/mol
  C=COCN(C)O   ΔE = -18 kJ/mol, Ea = 118 kJ/mol
  CN(O)CCC=O   ΔE = -79 kJ/mol, Ea = 143 kJ/mol
  CC(=O)CN(C)O   ΔE = -109 kJ/mol, Ea = 144 kJ/mol
  CCN(C)OC=O   ΔE = -123 kJ/mol, Ea = 245 kJ/mol
  C=NOC(C)OC   ΔE = -59 kJ/mol, Ea = 249 kJ/mol